Computed reactions and barriers (electronic energies, gas phase; products apart; from a machine-learned potential, ±0.6 kcal/mol)

CC/C=C\C[C:1](F)([NH2:2])[Cl:3] → CC/C=C\C[C:1](F)=[NH:2].[ClH:3] (loss of hydrogen chloride): broken C1-Cl3, N2-H4; formed Cl3-H4; activation energy 28 kcal/mol; ΔE = 13 kcal/mol

CC/C=C\C[C:1](Cl)([NH2:2])[F:3] → CC/C=C\C[C:1](Cl)=[NH:2].[FH:3] (loss of hydrogen fluoride): broken C1-F3, N2-H4; formed F3-H4; activation energy 47 kcal/mol; ΔE = 12 kcal/mol

CC/C=C\[CH2:1][C:2](N)(Cl)[F:3] → CC/C=C\[CH:1]=[C:2](/N)Cl.[FH:3] (loss of hydrogen fluoride): broken C1-H4, C2-F3; formed F3-H4; activation energy 48 kcal/mol; ΔE = 15 kcal/mol

CC/[CH:1]=C\[CH2:2][C:3](F)(Cl)[NH2:4] → CC[CH2:1]C=[CH2:2].F[C:3](Cl)=[NH:4] (fragmentation): broken C2-C3, N4-H5; formed C1-H5; activation energy 64 kcal/mol; ΔE = 25 kcal/mol

CC/[CH:1]=[CH:2]\CC(F)(Cl)[NH2:3] → CC[C@H:1]1[CH2:2]C[C@@](F)(Cl)[NH:3]1 (rearrangement): broken N3-H4; formed C1-N3, C2-H4; activation energy 80 kcal/mol; ΔE = -12 kcal/mol